Computed reactions and their energies (gas phase, no zero-point energy; products apart, ions in contact; closed-shell steps only; machine-learned potential, ±0.02 eV)

Start: CN(C)C1(S)CCCC1
- C[NH+](C)C1([S-])CCCC1: ΔE 0.80 eV
- CN(C)C1=CCCC1.S: ΔE 0.72 eV
- CCCCC(=S)N(C)C: ΔE -0.13 eV
- C=C(CCCS)N(C)C: ΔE 0.60 eV

---

Start: CC/C(O)=[O+]/CC1CCC1
- C=C.C=CC/[O+]=C(\O)CC: ΔE 0.95 eV
- C/C=C(\[OH2+])OCC1CCC1: ΔE 2.02 eV

---

Start: CC1=C(C)OC(O)=CC1
- C/C(O)=C(\C)CC=C=O: ΔE 0.60 eV
- CC1=C(C)OC(=O)CC1: ΔE -0.82 eV
- C=CC(=O)O.CC#CC: ΔE 1.12 eV

---

Start: C#CC(C)(/C=N\O)CC
- C=C1[C@H](N=O)[C@@]1(C)CC: ΔE 0.61 eV

---

Start: N=C1CONC1=O
- C=O.N#CC(=N)O: ΔE -0.52 eV
- N=C1CON=C1O: ΔE 0.03 eV
- OC12N=C1CON2: ΔE 2.87 eV
- Nc1co[nH]c1=O: ΔE -0.43 eV
- [NH-]C1=CO[NH2+]C1=O: ΔE 2.70 eV

---

Start: CCC(Cl)(CN)N(C)OC
- C=N.CC/C(Cl)=N\C.CO: ΔE 0.30 eV
- C/C=C(/CN)N(C)Cl.CO: ΔE 0.72 eV
- C/N=C(/Cl)CN.CCOC: ΔE -0.30 eV

---

Start: COSC(O)C(=N)Cl
- COSC(N)(Cl)C=O: ΔE -0.08 eV
- COSC(O)C#N.Cl: ΔE 0.49 eV
- CO.N=C(Cl)C(O)=S: ΔE -0.19 eV
- COSC(O)=C=N.Cl: ΔE 1.39 eV
- COS.N=C(Cl)C=O: ΔE 0.90 eV
- COS/C(O)=C(\N)Cl: ΔE 0.20 eV

---

Start: CO[C@]1(N)O[C@@H]1C
- COC(=N)C(C)O: ΔE -0.88 eV
- COC(C)C(N)=O: ΔE -1.42 eV
- C=CC(N)(O)OC: ΔE -0.41 eV
- CC1OC1=N.CO: ΔE 1.01 eV